Isomers by computed energy, kJ/mol (gas phase, no zero-point energy; best shapes found)

CC/C(S)=C(/N)CC=C=O < CCC(=S)C1(N)C/C1=C\O < CC/C(S)=C(/N)CC#CO ≈ CCC(S)C(=N)CC#CO < CC/C([S-])=C(/N)CC=C=[OH+]
0, 101 ± 3, 125 ± 3, 125 ± 3, 226 ± 9

C[C@]12C(=O)C[C@H]1COC2=O < C[C@H]1C(=O)OC[C@@H]1C=C=O < C=CCOC(=O)C(C)=C=O
0, 8 ± 2, 65 ± 2

O=C1COC(Cl)=CS1 < OC1=C([S-])C(Cl)=[O+]C1 < OC12COC(Cl)=C1S2
0, 66 ± 2, 215 ± 2

CC(=O)C1=C(F)CS1 ≈ C=C(F)C(=S)C(C)=O < C=C(O)C(=S)C(=C)F < CC1=[O+]CC(F)=C1[S-] < C=C([O-])C(=[SH+])C(=C)F
0, 0, 24 ± 2, 69 ± 2, 174 ± 9